Calculated reactions, lowest barriers found (gas phase, electronic energies; relative to separate molecules; machine-learned potential, ±0.02 eV)

C=CCCN=C=O.P
1. CC(P)CCN=C=O; Ea = 1.94 eV   ΔE -1.08 eV  (addition)
2. O=C=NCCCCP; Ea = 2.11 eV   ΔE -1.05 eV  (addition)
3. C=CCCN(P)C=O; Ea = 2.43 eV   ΔE -0.69 eV  (addition)
4. CC1CCN=C1OP; Ea = 2.51 eV   ΔE -1.22 eV

* * *

CCCN=C=O.P
1. CCC/N=C(/O)P; Ea = 2.27 eV   ΔE -0.10 eV  (addition)
2. CCCN(P)C=O; Ea = 2.38 eV   ΔE -0.76 eV  (addition)
3. CCC/N=C/OP; Ea = 2.81 eV   ΔE -0.20 eV  (addition)

* * *

O=C=NCc1ccc(Cl)cc1.P
1. O=CN(P)Cc1ccc(Cl)cc1; Ea = 2.34 eV   ΔE -0.85 eV  (addition)
2. PO/C=N/Cc1ccc(Cl)cc1; Ea = 2.74 eV   ΔE -0.23 eV  (addition)